Isomers, calculated energies in kcal/mol (gas phase, no zero-point energy; best shapes found; ±0.6 kcal/mol)

isomer,energy
NC(=O)CN=C=S,0
O=C1CN=C(S)N1,1
N=C(O)CN=C=S,12
N/C(O)=C\N=C=S,19
NC(=O)/C=N/C=S,20
NC1C=NC(=S)O1,21
N/C([O-])=C/N=C=[SH+],41

isomer,energy
NC1=C(C=S)SNCO1,0
C=NSC(C=S)C(N)=O,5
N=C1OCNS/C1=C/S,7
N=C1OCNSC1C=S,13
N#CC(C=S)SNCO,14
C=NSC(C=S)C(=N)O,17
SC1NC2=C1SNCO2,37

isomer,energy
COc1ccc(CN=C=S)cc1,0
COc1ccc(/C=N/C=S)cc1,14
COC1=CC2C(=S)NC=C2C=C1,15
COC1=CC/C(=C\N=C=S)C=C1,23
C=C1C=CC(OC)=CC1SC#N,28

isomer,energy
C=CC(=C)N[SiH2]N,0
C=C1N[SiH2]CC1N,7
CC1=N[SiH2]CC1N,8
C=C(C=N)N[SiH2]C,16
C[C@]12N[SiH2]C[C@H]1N2,18
CC1=[NH+][SiH-]CC1N,35
[CH-]=C1[NH2+][SiH2]CC1N,83

isomer,energy
CC(C)CN=C=S,0
CC1CN=C(S)C1,2
CC(C)CSC#N,4

isomer,energy
CCCN(SC)C(C)=O,0
CSN1CCCOC1C,17
C=CCN(SC)C(C)O,31
C=CN(CCCO)SC,33